[1,3] hydrogen shift, calculated (gas phase, electronic energies; closed-shell steps only; from a machine-learned potential)

(reaction energy; kcal/mol)
- COC(S)=C=C(C)CN → COC(=S)/C=C(/C)CN: -29.3 ± 0.6
- NC(=O)c1cc(-c2ccco2)n[nH]1 → N=C(O)c1cc(-c2ccco2)n[nH]1: 12.6 ± 0.9
- Nc1cc(O)[nH]n1 → NC1=N[NH2+]C([O-])=C1: 15.1 ± 0.5
- C=C(O)C(C)=C=CCC → C=C(O)/C(C)=C\C=C\C: -12.1 ± 0.4
- C=C(CN)OBC → CBO/C(C)=C\N: -5.2 ± 0.5
- NC1(C(O)O)CCN1 → [NH3+]C1([C-](O)O)CCN1: 69.2 ± 0.6
- C#CCc1cc[nH]n1 → C#C/C=C1/C=CNN1: 25.4 ± 0.6
- C[Si](C)(C)c1cc(O)n[nH]1 → C[Si](C)(C)C1=[NH+]N=C([O-])C1: 21.9 ± 0.7
- O=C1CN=C(F)C1=S → OC1=CN=C(F)C1=S: 9.4 ± 0.6
- Nc1cc(O)[nH]n1 → [NH-]C1=N[NH+]=C(O)C1: 36.6 ± 0.5